Isomers, calculated energies in eV (electronic energies, gas phase; best shapes found; from a machine-learned potential)

C=NC(=S)/C=C\O < C=N/C(S)=C/C=O < C=[NH+]C(=S)/C=C\[O-]
0.00, 0.28 ± 0.02, 0.40 ± 0.02

C1O[Si-]=[S+]1 < C1=[S+][SiH-]O1 < O=C[S+]=[SiH-]
0.00, 1.04 ± 0.01, 1.58 ± 0.01

CC(=O)NC/N=C\c1ccncc1 < C=NC(OC(C)=N)c1ccncc1 < CC(=O)N/C=N/C=C1/C=CN=CC1
0.00, 0.71 ± 0.04, 0.76 ± 0.04

CC1CC/C(=C2\C=CC=[S+]2)C1 < C[C@@H]1C[C@@H]2[C@H](C1)[C@]21C=CC=[S+]1 < C[C+]1CCC(c2cccs2)C1 < C[C@@]12CC[C@@H](C1)C1=[S+][C@H]2C=C1 < C[C@@]12CC[C@@H](C1)C1=[S+][C@@H]2C=C1
0.00, 0.71 ± 0.03, 1.01 ± 0.03, 2.69 ± 0.03, 2.98 ± 0.03